Ring closure (ring of 6): 4 computed examples (gas phase, electronic energies; from a machine-learned potential, ±0.7 kcal/mol)

barrier, reaction energy in kcal/mol
O=C=C(F)/N=C(/F)C(=O)S → O=c1oc(S)c(F)nc1F: 11.7, -29.5
CP(C)/C=C\N=[N+]=[N-] → CP1(C)=NN=NC=C1: 21.1, -2.7
C=CC1=C(C(=C)F)C1 → FC1=C2CC2=CCC1: 35.5, -0.2
O=C=C=NC#CC1=CC1 → O=C=C1N=C=C=C2CC21: 45.6, 8.0